Loss of carbon monoxide: 10 computed examples (gas phase, no zero-point energy; closed-shell steps only; machine-learned potential)

barrier in kcal/mol
O=C=C1C=C2CSC(ON2)O1 | N=C(C=C=O)CSC=O.[C-]#[O+] | 13 ± 1
CC1OC1=C=O | CC=C=O.[C-]#[O+] | 25 ± 2
O=CSC#CF | FC=C=S.[C-]#[O+] | 29 ± 1
NOC1=NC(=O)C(C=O)CC1 | NOC1=NC(O)=CCC1.[C-]#[O+] | 45 ± 1
CCSN(C#N)C=O | CCSN=C=N.[C-]#[O+] | 52 ± 1
C=C/C(=C(\C)N)C(N)C=O | C=C/C(=C/N)C(C)N.[C-]#[O+] | 55 ± 1
CO[C@H]1C[C@](C)(N)C(=O)O1 | COC(O)CC(C)=N.[C-]#[O+] | 65 ± 1
N=C(N)C(=O)F | N=C(N)F.[C-]#[O+] | 65 ± 1
N=COC(=C=O)NCN | N=CO/C=N/CN.[C-]#[O+] | 72 ± 1
O=C(O)C1CCCO1 | OC1CCCO1.[C-]#[O+] | 90 ± 1